Calculated reaction energies (gas phase, no zero-point energy; products apart; closed-shell steps only; machine-learned potential, ±0.02 eV)

reactant: C=N[N:1](C#[N:2])[N:3](C)[OH:4]
product: C=N[N:1]=C=[NH:2].C[N:3]=[O:4]
bonds: broken N1-N3, O4-H5; formed N2-H5
reaction energy: 0.49 eV

reactant: N#C[N:2](N=[CH2:1])[N:3](O)[CH3:4]
product: N#C/[N:2]=N/[CH3:1].O[N:3]=[CH2:4]
bonds: broken N2-N3, C4-H5; formed C1-H5
reaction energy: 0.00 eV

reactant: C[N:4](O)[N:3](C#N)[N:2]=[CH2:1]
product: C[NH+:4](O)[N:3]=C=[N-].[CH:1]#[N:2]
bonds: broken C1-H5, N2-N3; formed N4-H5
reaction energy: 0.07 eV

reactant: CN(O)[N:3](C#[N:4])[N:2]=[CH2:1]
product: CN(O)[N:3]=C=[NH:4].[CH:1]#[N:2]
bonds: broken C1-H5, N2-N3; formed N4-H5
reaction energy: -0.38 eV

reactant: C=N[N:1](C#[N:2])[N:3](O)[CH3:4]
product: C=N[N:1]=C=[NH:2].O[N:3]=[CH2:4]
bonds: broken N1-N3, C4-H5; formed N2-H5
reaction energy: -0.07 eV

reactant: C=NN(C#N)[N:1]([CH3:2])[OH:3]
product: C=NN(C#N)[N:1]=[CH2:2].[OH2:3]
bonds: broken N1-O3, C2-H4; formed O3-H4
reaction energy: -0.97 eV

---

reactant: C[C@H]1NC[NH:2][C@H:1](C)[O:3]1
product: CC(NC/[N:2]=[CH:1]/C)[OH:3]
bonds: broken C1-O3, N2-H4; formed O3-H4
reaction energy: 0.25 eV

reactant: C[C@@H]1O[C@@H](C)[NH:3][CH2:2][NH:1]1
product: C[C@H](O[C@@H](C)[NH2:3])[N:1]=[CH2:2]
bonds: broken N1-H4, C2-N3; formed N3-H4
reaction energy: 0.57 eV

reactant: C[C@H]1NC[NH:1][C@H:2]([CH3:3])O1
product: CC1NC[N:1]=[CH:2]O1.[CH4:3]
bonds: broken N1-H4, C2-C3; formed C3-H4
reaction energy: 0.42 eV